Easiest reactions found, calculated (electronic energies, gas phase; reactants and products apart; closed-shell steps only)

reactant: C#CCC=C=C.C=CC(=C)OC
product: C=C=CCC1=CCC=C(OC)C1
barrier: 27.3 ± 0.5 kcal/mol
reaction energy: -56.5 ± 0.5 kcal/mol

reactant: C#CCC=C=C.C=CC(=C)OC
product: C=C=CCC1=CCC(OC)=CC1
barrier: 27.4 ± 0.5 kcal/mol
reaction energy: -60.1 ± 0.5 kcal/mol

reactant: C#CCC=C=C.C=CC(=C)OC
product: C#C/C=C/C(=C)C(C)(C=C)OC
barrier: 33.5 ± 0.5 kcal/mol
reaction energy: -32.5 ± 0.5 kcal/mol

* * *

reactant: C=C=COC.FB(F)F
product: C=C(/C=[O+]/C)[B-](F)(F)F
barrier: 24.9 ± 0.7 kcal/mol
reaction energy: +7.5 ± 0.6 kcal/mol

reactant: C=C=COC.FB(F)F
product: C=C(F)C(OC)B(F)F
barrier: 40.7 ± 0.6 kcal/mol
reaction energy: +10.3 ± 0.7 kcal/mol

reactant: C=C=COC.FB(F)F
product: COC=C=CB(F)F.F
barrier: 54.4 ± 0.6 kcal/mol
reaction energy: +26.6 ± 0.6 kcal/mol

* * *

reactant: CC(O)Cl
product: CC=O.Cl
barrier: 33.8 ± 0.3 kcal/mol
reaction energy: +11.4 ± 0.3 kcal/mol

reactant: CC(O)Cl
product: C=CO.Cl
barrier: 46.0 ± 0.3 kcal/mol
reaction energy: +20.7 ± 0.3 kcal/mol

reactant: CC(O)Cl
product: OCCCl
barrier: 74.5 ± 0.3 kcal/mol
reaction energy: +5.2 ± 0.3 kcal/mol

reactant: CC(O)Cl
product: C=CCl.O
barrier: 77.4 ± 0.3 kcal/mol
reaction energy: +19.4 ± 0.3 kcal/mol

reactant: CC(O)Cl
product: CC(=O)Cl.[H][H]
barrier: 90.6 ± 0.3 kcal/mol
reaction energy: +18.0 ± 0.3 kcal/mol

reactant: CC(O)Cl
product: C.O=CCl
barrier: 91.9 ± 0.3 kcal/mol
reaction energy: +10.3 ± 0.3 kcal/mol

* * *

reactant: CC(O)c1ccc(Cl)cc1
product: C=Cc1ccc(Cl)cc1.O
barrier: 69.7 ± 0.7 kcal/mol
reaction energy: +12.7 ± 0.7 kcal/mol

reactant: CC(O)c1ccc(Cl)cc1
product: CC=O.Clc1ccccc1
barrier: 89.0 ± 0.7 kcal/mol
reaction energy: +14.9 ± 0.7 kcal/mol

reactant: CC(O)c1ccc(Cl)cc1
product: C.O=Cc1ccc(Cl)cc1
barrier: 89.3 ± 0.7 kcal/mol
reaction energy: +9.0 ± 0.7 kcal/mol

* * *

reactant: C=C=CCC.C=CO
product: C=C(CC=O)CCC
barrier: 27.1 ± 0.3 kcal/mol
reaction energy: -43.5 ± 0.3 kcal/mol

reactant: C=C=CCC.C=CO
product: C=CC(CC)CC=O
barrier: 29.7 ± 0.3 kcal/mol
reaction energy: -41.7 ± 0.3 kcal/mol

reactant: C=C=CCC.C=CO
product: CCC#CCCCO
barrier: 36.8 ± 0.3 kcal/mol
reaction energy: -22.8 ± 0.3 kcal/mol

reactant: C=C=CCC.C=CO
product: C#CC(CC)CCO
barrier: 37.4 ± 0.3 kcal/mol
reaction energy: -20.1 ± 0.3 kcal/mol

reactant: C=C=CCC.C=CO
product: C=COC(C=C)CC
barrier: 51.3 ± 0.3 kcal/mol
reaction energy: -26.7 ± 0.3 kcal/mol

* * *

reactant: C#CO[C@H]1C(=S)C(=S)O[C@@H]1N
product: C=C1OC2=C(S1)C(=S)OC2N
barrier: 56.8 ± 0.8 kcal/mol
reaction energy: -47.8 ± 0.8 kcal/mol

reactant: C#CO[C@H]1C(=S)C(=S)O[C@@H]1N
product: C#COC(C(N)=O)C(S)=C=S
barrier: 67.0 ± 0.8 kcal/mol
reaction energy: -5.5 ± 0.8 kcal/mol

reactant: C#CO[C@H]1C(=S)C(=S)O[C@@H]1N
product: S=C1O[C@@H]2NC[C]O[C@H]2C1=S
barrier: 70.7 ± 2.1 kcal/mol
reaction energy: +20.0 ± 0.8 kcal/mol

* * *

reactant: N#Cc1ccc(CC(O)C#N)cc1
product: C=C1C=CC(C#N)=CC1.N#CC=O
barrier: 61.0 ± 0.9 kcal/mol
reaction energy: +53.6 ± 0.9 kcal/mol

reactant: N#Cc1ccc(CC(O)C#N)cc1
product: N#Cc1ccc(CC=O)cc1.[C-]#[NH+]
barrier: 84.7 ± 0.9 kcal/mol
reaction energy: +33.2 ± 0.9 kcal/mol

reactant: N#Cc1ccc(CC(O)C#N)cc1
product: N#CC1=C[C@H]2O[C@@H](C#N)C[C@@H]2C=C1
barrier: 91.0 ± 1.0 kcal/mol
reaction energy: +32.4 ± 0.9 kcal/mol

reactant: N#Cc1ccc(CC(O)C#N)cc1
product: Cc1ccc(C#N)cc1.N#CC=O
barrier: 96.0 ± 0.9 kcal/mol
reaction energy: +21.2 ± 0.9 kcal/mol

* * *

reactant: BP(C)C(C)C=S
product: BCPC(C)C=S
barrier: 29.2 ± 0.5 kcal/mol
reaction energy: +3.5 ± 0.5 kcal/mol

reactant: BP(C)C(C)C=S
product: C/C=C\[SH+]/[BH-]=P/C
barrier: 51.6 ± 0.5 kcal/mol
reaction energy: +15.9 ± 0.5 kcal/mol

reactant: BP(C)C(C)C=S
product: BP(C)/C(C)=C\S
barrier: 60.8 ± 0.5 kcal/mol
reaction energy: +1.3 ± 0.5 kcal/mol